Loss of hydrogen cyanide, calculated (gas phase, electronic energies; products apart; closed-shell steps only; ±3 kJ/mol)

(barrier, reaction energy; kJ/mol)
C=NC(F)(C=N)C(C)(C)N=O | C#N.CC(C)(N=O)/C(F)=C/N | 220 | 23
C=NC1(NC)C=N1 | C#N.CNC1=NC1 | 192 | -18
C=NC1(NC)C=N1 | C#N.CNC1=CN1 | 246 | 142
C=NC(F)(C=N)C(C)(C)N=O | C#N.C/N=C(\F)C(C)(C)N=O | 184 | 8
C=NP(O)/C(Cl)=C/OC(=C)C | C#N.C=C(C)OC/C(Cl)=P/O | 185 | 66
C=NC(C=O)SC(C)=N | C#N.CC(=N)S/C=C/O | 211 | 28